Reactions found by calculation (electronic energies, gas phase; relative to separate molecules; from a machine-learned potential, ±0.8 kcal/mol)

CC1=NC([OH:3])C1.COS[C:1]#[N:2] → COS[C:1](=[NH:2])[O:3]C1CC(C)=N1 (addition): broken O3-H4; formed C1-O3, N2-H4; barrier 49.9 kcal/mol   energy change -15.8 kcal/mol